Loss of acetone: 5 computed examples (gas phase, electronic energies; products apart; closed-shell steps only; ±2 kJ/mol)

reaction energy, barrier in kJ/mol
C=C(C)ONCCO | CC(C)=O.N=CCO | -149 | 114
C=C(C)OC(N)Br | CC(C)=O.N=CBr | +17 | 172
CC(C)(O)ON=C=C=O | CC(C)=O.O=C=CN=O | +4 | 89
C=C(C)ONCBr | CC(C)=O.N=CBr | -139 | 126
CNN(C)C(C)(C)OC | CC(C)=O.CNN(C)C | +12 | 290